Isomers, calculated energies in kcal/mol (gas phase, electronic energies; best shapes found)

| isomer | energy |
|---|---|
| C#CCC1=NC(=O)CC1 | 0.0 |
| C#CCC(C=C)N=C=O | 12.6 ± 0.6 |
| C=C=CC(=O)/N=C\C=C | 19.4 ± 0.6 |
| C#CC/C=C/COC#N | 37.8 ± 0.6 |

| isomer | energy |
|---|---|
| CC(N[N+](=O)[O-])=[N+](C)C | 0.0 |
| C/C(=N/[N+](=O)O)N(C)C | 3.4 ± 0.6 |
| C/N=C(\C)N[N+](=O)OC | 28.0 ± 0.6 |

| isomer | energy |
|---|---|
| CN1CNC(CN)C1 | 0.0 |
| C=NC(CN)CNC | 8.2 ± 0.6 |
| CNCC(C=N)NC | 8.5 ± 0.6 |

| isomer | energy |
|---|---|
| NC(F)(F)C1CC(Cl)=NS1 | 0.0 |
| NC1CC(Cl)=NSC1(F)F | 12.4 ± 0.7 |
| FC1(F)SN[C@@]2(Cl)C[C@@H]1N2 | 32.5 ± 0.7 |
| N=CC/C(Cl)=N\SC(F)F | 35.0 ± 0.7 |
| C=C(Cl)NSC(F)(F)C=N | 41.3 ± 0.7 |
| NC(/C=C(/Cl)N=S)C(F)F | 48.5 ± 2.1 |

| isomer | energy |
|---|---|
| CC(C)/C=C/C(N)=O | 0.0 |
| CC(C)/C=C/C(=N)O | 10.5 ± 0.6 |
| C[C@@H]1C[C@@H]1/C=C(/N)O | 30.7 ± 0.6 |
| CC(C)C=C=C(N)O | 41.2 ± 0.6 |
| CC(C)/C=C/C=N\O | 50.0 ± 0.6 |

| isomer | energy |
|---|---|
| CC(=O)N=C=S | 0.0 |
| O=CCN=C=S | 15.1 ± 0.4 |
| S=C1COC=N1 | 15.4 ± 0.5 |
| N#CSCC=O | 19.1 ± 0.4 |
| S=C=NC1CO1 | 35.3 ± 0.4 |
| O=C/C=N\C=S | 35.4 ± 0.4 |
| C=COSC#N | 47.0 ± 0.4 |
| S=C/N=C1\CO1 | 54.1 ± 0.4 |